Easiest reactions found, calculated (electronic energies, gas phase; products apart)

reaction, barrier, reaction energy (kcal/mol)
C=C(O)N(C)/C=C/C >> C=C([O-])/[N+](C)=C\CC  31 ± 1  15 ± 1
C=C(O)N(C)/C=C/C >> C/C=C/NC.C=C=O  38 ± 1  18 ± 1
C=C(O)N(C)/C=C/C >> C/C=C/N(C)C(C)=O  41 ± 1  -25 ± 1
C=C(O)N(C)/C=C/C >> CC1[CH-][N+](C)=C(O)C1  65 ± 2  22 ± 1
C=C(O)N(C)/C=C/C >> C#CC.C/N=C(\C)O  68 ± 1  22 ± 1
C=C(O)N(C)/C=C/C >> C=C[C@H]1N(C)[C@]1(C)O  69 ± 1  13 ± 1
O=CCC(=O)O[O-] >> O=C1CC([O-])OO1  1 ± 1  -5 ± 1
O=CCC(=O)O[O-] >> O=C/C=C(\[O-])OO  8 ± 1  -16 ± 1
O=CCC(=O)O[O-] >> O=C/C=C(/[O-])[OH+][O-]  59 ± 1  29 ± 1